[1,5] shift of a group, calculated barrier and reaction energy (gas phase, electronic energies; closed-shell steps only; machine-learned potential)

barrier, reaction energy in kcal/mol
C/C(=C/N=C=O)N(C)P | CC(=O)/N=C\C(C)=N\P | 60.9 ± 0.7 | +2.4 ± 0.6
C#CC#CCS | C=C=C=C=CS | 70.0 ± 0.5 | +3.7 ± 0.4
C=C(O)C(F)=C=NCC | CCC/C(O)=C(/F)C#N | 47.8 ± 2.1 | -35.7 ± 0.6
O=c1cc[nH]o1 | N=CC=C1OO1 | 74.2 ± 0.4 | +73.0 ± 0.4
CC(C)=C1CC(=C=S)C=N1 | CC(C)=C=N/C=C1\CC1=S | 77.2 ± 0.7 | +56.7 ± 0.7
CN1C/C1=C\C=C\N | C/N=C1\C=CC(N)C1 | 33.8 ± 0.6 | -39.0 ± 0.6